Easiest reactions found, calculated (gas phase, electronic energies; products apart; from a machine-learned potential)

reaction, reaction energy, barrier (kJ/mol)
CC/C=C/C(C)NSN>>CC/C=C/C(C)N=S.N  116 ± 9  223 ± 3
CC/C=C/C(C)NSN>>CCC[C@@H]1NSN[C@@H]1C  -24 ± 3  269 ± 3
CC/C=C/C(C)NSN>>CCC[C@@H]1[C@H](C)N1SN  43 ± 3  292 ± 3
CC/C=C/C(C)NSN>>C=C/C=C/CC.NSN  72 ± 3  329 ± 3